Computed barriers for different R in [R]C=CC with methanethiol (addition) (gas phase, no zero-point energy; relative to separate molecules; lowest routes found; machine-learned potential, ±0.8 kcal/mol)

R = 4-pyridyl: C/C=C/c1ccncc1.CS → CCC(SC)c1ccncc1

barrier relative to R = H, reaction energy (kcal/mol)
- 4-methylphenyl  -5  -21
- dimethylphosphino  -2  -21
- H  0  -23
- phenyl  -5  -21
- 4-pyridyl  -4  -20
- 4-chlorophenyl  -4  -21
(R = H: 47 kcal/mol)